Computed reactions and their energies (gas phase, electronic energies; products apart; machine-learned potential)

# N#CC[C@@H]1COC(=O)[C@H]1C(=O)O

| product | reaction energy (kJ/mol) |
|---|---|
| N#CCC1C=C(O)OC1.O=C=O | +79 ± 4 |
| N#CCC1COC(=O)C1=C=O.O | +151 ± 4 |
| N#CC[C@H](C=O)[C@@H](C=O)C(=O)O | +103 ± 4 |


# CC(=O)CC1CCOC1=O

| product | reaction energy (kJ/mol) |
|---|---|
| C=C1C[C@@H]2CCO[C@]2(O)O1 | +79 ± 2 |
| C/C(O)=C\C1CCOC1=O | +55 ± 2 |
| CC(=O)CC(=C=O)CCO | +145 ± 2 |
| CC(=O)CC(C=O)CC=O | +94 ± 2 |
| CC(=O)CC1=C(O)OCC1 | +96 ± 2 |
| C=C=O.CC1CCOC1=O | +121 ± 2 |


# C#CC[C@@H]1COC(=O)[C@H]1CCl

| product | reaction energy (kJ/mol) |
|---|---|
| C=C=C.O=C1OCC=C1CCl | +85 ± 3 |
| C#CCC1COC(=O)C1=C.Cl | +76 ± 3 |
| C#CC[C@H](C=O)[C@@H](C=O)CCl | +105 ± 3 |